Isomers by computed energy, kJ/mol (gas phase, no zero-point energy; best shapes found; ±3 kJ/mol)

O=C=COC(=O)F < O=C(F)C1OC1=O < O=C1O[C@@]2(F)O[C@@H]12
0, 4, 123

C=Cc1c[nH]c(=O)nc1N < C=Cc1c[nH]c(=O)[nH]c1=N < C=Cc1cnc(=O)[nH]c1N < C=C/C(C=N)=C(/N)N=C=O < C=CC1C=[NH+]C([O-])=NC1=N < C=C1C2=C(N)NC(=O)NC12
0, 3, 31, 112, 189, 222